Calculated reactions (gas phase, no zero-point energy; relative to separate molecules; closed-shell steps only)

NN(S)[CH2:2]N=[CH2:1].[SiH3]C1C[CH:4]=[CH:3]1 → NN(S)/[CH:2]=N/[CH2:1][C@@H:4]1C[C@H]([SiH3])[CH2:3]1 (addition): broken C2–H5; formed C1–C4, H5–C3; Ea = 125 ± 3 kJ/mol

NN(S)C[N:2]=[CH2:1].[SiH3][CH:3]1C=[CH:4]C1 → NN(S)C[NH:2][CH2:1][CH:4]1C=[C:3]([SiH3])C1 (addition): broken C3–H5; formed C1–C4, N2–H5; Ea = 161 ± 3 kJ/mol

NN(S)C[N:2]=[CH2:1].[SiH3]C1[CH:3]=C[CH2:4]1 → NN(S)C[N:2]([CH3:1])[C@H:3]1C=[CH:4][C@@H]1[SiH3] (addition): broken C4–H5; formed C1–H5, N2–C3; Ea = 187 ± 3 kJ/mol

C=NCN(N)[SH:1].[SiH3]C1C[CH:3]=[CH:2]1 → C=NCN(N)[S:1][C@@H:2]1[C@@H]([SiH3])C[CH2:3]1 (addition): broken S1–H4; formed S1–C2, H4–C3; Ea = 205 ± 3 kJ/mol

C([C@H:1]1C[C@H]2CCC[C@@H]1C2)=[O:2] → C(=[C:1]1\C[C@H]2CCC[C@@H]1C2)/[OH:2] ([1,3] hydrogen shift): broken C1–H3; formed O2–H3; Ea = 300 ± 2 kJ/mol

C1[C@H]2C[C@H]([CH:2]=[O:3])[C@@H]1C[CH2:1]C2 → C1[C@H]2C[C@H]3[C@@H]1C[C@@H:1](C2)[C@H:2]3[OH:3] (rearrangement): broken C1–H4; formed C1–C2, O3–H4; Ea = 327 ± 2 kJ/mol

O=[CH:3][C@@H:1]1[C@@H]2CCC[C@@H](C2)[CH2:2]1 → O=[C:3]=[CH:1][C@@H]1CCC[C@H]([CH3:2])C1 (rearrangement): broken C1–C2, C3–H4; formed C2–H4; Ea = 340 ± 2 kJ/mol

C/C(F)=C1/CN=[CH:1][O:2]1 → C/C(F)=C(/C[N+]#[C-:1])[OH:2] (rearrangement): broken C1–O2, C1–H3; formed O2–H3; Ea = 269 ± 2 kJ/mol

C/C(F)=C1/C[N:1]=[CH:2]O1 → C/C(F)=C1/C[NH:1][C:2]O1 ([1,2] hydrogen shift): broken C2–H3; formed N1–H3; Ea = 303 ± 2 kJ/mol

C1=NC/C(=[C:2](/[CH3:1])[F:3])O1 → C1=NCC(=[C:2]=[CH2:1])O1.[FH:3] (loss of hydrogen fluoride): broken C1–H4, C2–F3; formed F3–H4; Ea = 313 ± 2 kJ/mol

C/[C:1](F)=[C:2]1\OC=N[CH2:3]1 → C[C@:1]1(F)[C@@H:2]2OC=N[C@H:3]12 (rearrangement): broken C3–H4; formed C1–C3, C2–H4; Ea = 319 ± 2 kJ/mol

C/C(F)=[C:1]1/[CH2:2]N=C[O:3]1 → C/C(F)=[CH:1]\[CH:2]=N/C=[O:3] (rearrangement): broken C1–O3, C2–H4; formed C1–H4; Ea = 346 ± 3 kJ/mol

C/[C:1](F)=C1/CN=[CH:2][O:3]1 → C[C:1]1(F)C(=[O:3])CN=[CH:2]1 ([1,3] shift of a group): broken C2–O3; formed C1–C2; Ea = 360 ± 2 kJ/mol

CC[C:1]1([F:2])CC[SiH2][CH2:3]1 → CC[C:1]1=[CH:3][SiH2]CC1.[FH:2] (loss of hydrogen fluoride): broken C1–F2, C3–H4; formed F2–H4; Ea = 218 ± 2 kJ/mol

C[CH2:1][C:2]1([F:3])CC[SiH2]C1 → C/[CH:1]=[C:2]1/CC[SiH2]C1.[FH:3] (loss of hydrogen fluoride): broken C1–H4, C2–F3; formed F3–H4; Ea = 227 ± 2 kJ/mol

CC[C:1]1([F:2])C[SiH2]C[CH2:3]1 → CC[C:1]1=[CH:3]C[SiH2]C1.[FH:2] (loss of hydrogen fluoride): broken C1–F2, C3–H4; formed F2–H4; Ea = 231 ± 2 kJ/mol

CCC1(F)C[CH2:1][SiH2:2][CH2:3]1 → CCC(F)(C[CH3:1])[CH:3]=[SiH2:2] (rearrangement): broken C1–Si2, C3–H4; formed C1–H4; Ea = 399 ± 2 kJ/mol

C[C@H:1]1[C@H:2]2C[N:3]1[O:4]2 → C/[CH:1]=[N:3]/C[CH:2]=[O:4] (rearrangement): broken C1–C2, N3–O4; Ea = 85 ± 9 kJ/mol

CC[C:2](/C(=C\[S:3][CH3:4])CBr)=[CH2:1] → CC[C:2]1([CH3:1])C(CBr)=C[S+:3]1[CH2-:4] (rearrangement): broken C4–H5; formed C1–H5, C2–S3; Ea = 233 ± 3 kJ/mol

CCC(/C(CBr)=[CH:2]\[S:3][CH3:4])=[CH2:1] → CCC1=C(CBr)[CH2:2][S+:3]([CH2-:4])[CH2:1]1 (rearrangement): broken C4–H5; formed C1–S3, C2–H5; Ea = 310 ± 3 kJ/mol

CC[C:2](=[CH2:1])/[C:3](=C\[S:4][CH3:5])CBr → CC[C@@:2]1([CH3:5])[CH2:1][C@@:3]1(C=[S:4])CBr (rearrangement): broken S4–C5; formed C1–C3, C2–C5; Ea = 357 ± 9 kJ/mol

CPCC[O:1][CH2:2][OH:3] → CPCC[OH:1].[CH2:2]=[O:3] (loss of formaldehyde): broken O1–C2, O3–H4; formed O1–H4; Ea = 202 ± 2 kJ/mol

C[PH:1][CH2:2][CH2:3]OCO → C[P:1]=[CH2:2].OCO[CH3:3] (fragmentation): broken P1–H4, C2–C3; formed C3–H4; Ea = 341 ± 2 kJ/mol

O[CH2:3]OCC[PH:2][CH3:1] → O[CH:3]1OCC[PH:2]1.[CH4:1] (loss of methane): broken C1–P2, C3–H4; formed C1–H4, P2–C3; Ea = 447 ± 2 kJ/mol

O=C1CC(=[O:1])C1=C=[CH:2]P → O=C1CC([OH:1])=C1C#[C:2]P ([1,5] hydrogen shift): broken C2–H3; formed O1–H3; Ea = 160 ± 3 kJ/mol

O=C1CC(=O)C1=[C:1]=C[PH2:2] → O=C1CC(=O)C1=[CH:1]C=[PH:2] ([1,3] hydrogen shift): broken P2–H3; formed C1–H3; Ea = 173 ± 3 kJ/mol

O=C1CC(=O)[C:1]1=[C:2]=C[PH2:3] → O=C1CC(=O)[CH:1]1[C:2]1=C[PH:3]1 (rearrangement): broken P3–H4; formed C1–H4, C2–P3; Ea = 266 ± 3 kJ/mol

O=C1CC(=[O:1])C1=[C:2]=[CH:3]P → O=C1CC2=C1[CH:2]=[C:3](P)[O:1]2 (rearrangement): broken C3–H4; formed O1–C3, C2–H4; Ea = 283 ± 3 kJ/mol

O=C1[CH2:2][C:1](=O)[C:3]1=C=CP → O=C([CH:2]=[C:1]=O)[CH:3]=C=CP (rearrangement): broken C1–C3, C2–H4; formed C3–H4; Ea = 306 ± 3 kJ/mol

O=C1C(=C=CP)C(=[O:2])[CH2:1]1 → O=C1C(=C=CP)C([OH:2])=[CH:1]1 ([1,3] hydrogen shift): broken C1–H3; formed O2–H3; Ea = 329 ± 3 kJ/mol